Calculated reaction path (gas phase, electronic energies; ±0.5 kcal/mol)

NC(=O)CSCO → C=O.NC(=O)CS (loss of formaldehyde)

14
reactant, positions in Å
C 0.41 0.37 0.74
S -1.36 0.72 0.82
C -1.60 1.39 -0.85
C 0.70 -1.05 0.29
N 1.68 -1.68 0.98
O 0.12 -1.58 -0.64
O -1.05 0.62 -1.87
H 0.86 1.05 0.02
H 0.84 0.58 1.72
H -2.69 1.48 -0.93
H -1.16 2.38 -0.90
H 2.10 -1.27 1.79
H 1.91 -2.62 0.72
H -0.89 -0.29 -1.55

14
transition state, 40.5 kcal/mol above the reactant
C 0.40 0.46 0.82
S -1.39 0.68 1.06
C -1.38 1.59 -1.55
C 0.58 -0.97 0.48
N 1.44 -1.74 1.09
O -0.11 -1.51 -0.46
O -0.52 0.90 -2.08
H 0.75 1.03 -0.05
H 0.99 0.71 1.69
H -2.44 1.32 -1.56
H -1.14 2.58 -1.12
H 2.02 -1.37 1.82
H 1.49 -2.72 0.87
H -0.81 -0.85 -0.69

14
product, 13.1 kcal/mol relative to the reactant
C -0.06 -0.03 1.46
S -1.56 0.92 1.04
C 0.16 1.63 -1.68
C -0.01 -1.31 0.65
N 0.91 -1.34 -0.34
O -0.75 -2.24 0.90
O 1.27 1.50 -1.20
H 0.78 0.63 1.25
H -0.07 -0.28 2.51
H -0.45 0.77 -1.97
H -0.27 2.63 -1.84
H 1.38 -0.49 -0.63
H 0.92 -2.14 -0.94
H -2.39 -0.13 1.14

Bond lengths, start to saddle to product (Å; atoms in order): S2–C3 1.81, 2.77, 3.29; O7–H14 0.97, 2.26, 4.63; S2–H14 2.62, 2.39, 1.34